Easiest reactions found, calculated (gas phase, electronic energies; reactants and products apart; closed-shell steps only; machine-learned potential)

reaction, barrier, reaction energy (kcal/mol)
NC(S)=C=CCO >> NC(=S)/C=C/CO  30.2 ± 0.5  -30.8 ± 0.5
NC(S)=C=CCO >> [NH3+]C([S-])=C=CCO  32.4 ± 0.5  20.0 ± 0.5
NC(S)=C=CCO >> N=C(S)/C=C\CO  50.2 ± 0.5  -20.8 ± 0.5
NC(S)=C=CCO >> N=C=C=CCO.S  50.8 ± 0.5  25.8 ± 0.5
NC(S)=C=CCO >> C#CC(N)S.C=O  50.8 ± 0.5  25.8 ± 0.5
O=C1CC(C2CCC2)C(=O)O1 >> C=C.C=CC1CC(=O)OC1=O  68.6 ± 2.0  24.6 ± 0.4
O=C1CC(C2CCC2)C(=O)O1 >> C1=CCC1.O=C1CC=C(O)O1  70.3 ± 0.5  51.2 ± 0.4
O=C1CC(C2CCC2)C(=O)O1 >> C=C[C@H](C)[C@H]1CC(=O)OC1=O  81.4 ± 2.0  -4.3 ± 0.4
O=C1CC(C2CCC2)C(=O)O1 >> O=C1OC(O)=CC1C1CCC1  81.7 ± 0.4  21.6 ± 0.4
O=C1CC(C2CCC2)C(=O)O1 >> CCC/C=C1\CC(=O)OC1=O  85.1 ± 0.5  -7.6 ± 0.4
O=C1CC(B(O)O)C(=O)O1 >> O=C1CC=C(OB(O)O)O1  41.0 ± 0.7  1.0 ± 0.7
O=C1CC(B(O)O)C(=O)O1 >> O=C=CC(B(O)O)C(=O)O  57.7 ± 0.8  27.1 ± 0.7
O=C1CC(B(O)O)C(=O)O1 >> O=C1CC(C(=O)O)B(O)O1  62.0 ± 0.7  2.1 ± 0.7
O=C1CC(B(O)O)C(=O)O1 >> O=C1O[C@]2(O)C[C@H]1B(O)O2  62.0 ± 0.7  19.4 ± 0.7
O=C1CC(B(O)O)C(=O)O1 >> O=C1CC(B(O)O)=C(O)O1  78.0 ± 0.7  14.2 ± 0.7
C1=CC12C[SiH2]2.NP1CC1F >> NP1C(F)C[SiH2]CC12C=C2  38.9 ± 0.7  -74.9 ± 0.7
C=C(C)C1(N=N)CC1 >> CC(C)=C1CC1.N#N  18.0 ± 0.6  -43.2 ± 0.6
C=C(C)C1(N=N)CC1 >> C=C(C)C1=NNCC1  35.4 ± 2.1  -32.1 ± 0.6
C=C(C)C1(N=N)CC1 >> C=C/C(=N\N)C(=C)C  51.2 ± 0.6  -14.4 ± 0.6
C/C=C(/Cl)CC(N)OC >> C=C(Cl)CC.COC=N  50.8 ± 0.7  11.1 ± 0.6
C/C=C(/Cl)CC(N)OC >> C/C=C(/Cl)CC=N.CO  55.9 ± 0.6  17.4 ± 0.6
C/C=C(/Cl)CC(N)OC >> CC=C=CC(N)OC.Cl  70.4 ± 0.6  30.5 ± 0.6
C/C=C(/Cl)CC(N)OC >> C=CC(=C)Cl.COCN  75.8 ± 2.1  25.1 ± 0.6
C/C=C(/Cl)CC(N)OC >> C.C[C@H]1O[C@@H](N)C=C1Cl  100.0 ± 2.2  -1.9 ± 0.6
C=C(C)/C=C(\C)C(N)(Br)SS >> C=C(C)/C=C(\C)C(=N)Br.S=[SH2]  39.4 ± 0.8  43.8 ± 0.8
C=C(C)/C=C(\C)C(N)(Br)SS >> C=C(C)/C=C(\C)C(=N)Br.SS  39.9 ± 0.8  17.2 ± 0.8
C=C(C)/C=C(\C)C(N)(Br)SS >> C=C(C)CC1(C)S(=S)C1(N)Br  44.0 ± 2.1  7.4 ± 0.8
C=C(C)/C=C(\C)C(N)(Br)SS >> C=C(C)C1C(C)C(N)(Br)S1=S  51.9 ± 2.2  2.9 ± 0.8
N=C=C1S[C@H](S)[C@@H](O)C1=O >> N#CC1=C(O)[C@H](O)[C@@H](S)S1  29.3 ± 0.7  -11.7 ± 0.7
N=C=C1S[C@H](S)[C@@H](O)C1=O >> N=C=C(S)C(=O)C(O)C=S  44.7 ± 0.7  15.6 ± 0.7
N=C=C1S[C@H](S)[C@@H](O)C1=O >> N=CC1=C([O-])C(O)C2S[S+]12  51.9 ± 0.7  10.5 ± 0.7
N=C=C1S[C@H](S)[C@@H](O)C1=O >> O=C1[C@H](O)[C@@H](S)S[C@]12C=N2  64.5 ± 0.7  19.9 ± 0.7
N=C=C1S[C@H](S)[C@@H](O)C1=O >> N=CC(=C=O)SC(S)C=O  71.3 ± 0.7  7.5 ± 0.7
CSC[C@]1(C)C[C@H]1O >> CSCC(C)/C=C/O  67.8 ± 2.1  -7.9 ± 0.6
CSC[C@]1(C)C[C@H]1O >> CSC/C(C)=C(\C)O  68.8 ± 0.6  -13.9 ± 0.6
CSC[C@]1(C)C[C@H]1O >> CSCC(C)(C)C=O  71.0 ± 0.6  -17.4 ± 0.6
CSC[C@]1(C)C[C@H]1O >> C=CC(C)(O)CSC  71.3 ± 2.1  -9.0 ± 0.6
CSC[C@]1(C)C[C@H]1O >> C=C(CSC)C(C)O  72.5 ± 0.6  -9.3 ± 0.6
CC1(F)CN(CF)CCN1 >> CC1=NCCN(CF)C1.F  40.5 ± 0.7  14.4 ± 0.7
CC1(F)CN(CF)CCN1 >> CC1=CN(CF)CCN1.F  80.2 ± 0.7  16.5 ± 0.7
CC1(F)CN(CF)CCN1 >> C=CNC(C)(F)CNCF  89.4 ± 0.7  13.9 ± 0.7
CC1(F)CN(CF)CCN1 >> C.FCN1CCN=C(F)C1  97.6 ± 2.1  19.2 ± 0.7
CC1(F)CN(CF)CCN1 >> C=NC(C)(F)CN(C)CF  112.7 ± 0.7  20.8 ± 0.7
CC1(F)CN(CF)CCN1 >> C/C(F)=N/CCN(C)CF  113.6 ± 0.7  14.8 ± 0.7
CCC1=NC(C)(C)NO1 >> CC(C)=[NH+][O-].CCC#N  38.0 ± 0.6  24.5 ± 0.7
CCC1=NC(C)(C)NO1 >> C/C=C1\NC(C)(C)NO1  79.2 ± 0.6  15.8 ± 0.6
CCC1=NC(C)(C)NO1 >> C.CCc1nc(C)no1  80.4 ± 2.1  -9.3 ± 0.6
CCC1=NC(C)(C)NO1 >> CC=C=NC(C)(C)[NH2+][O-]  94.9 ± 0.6  53.5 ± 0.7
C/C=C\NN.CSC(=O)C=S >> C=CC(NN)SCC(=O)SC  9.3 ± 0.8  -24.1 ± 0.8
C/C=C\NN.CSC(=O)C=S >> CS/C(O)=C/S/C(C)=C/NN  16.3 ± 0.8  -13.5 ± 0.8
C/C=C\NN.CSC(=O)C=S >> CS[C@](O)(C=S)[C@H](C)/C=N/N  17.0 ± 0.8  -22.1 ± 0.8
C/C=C\NN.CSC(=O)C=S >> C=C/C=N/N.CS/C(O)=C/S  33.7 ± 2.1  -0.9 ± 0.8